Lowest calculated barriers found (gas phase, electronic energies; relative to separate molecules; closed-shell steps only; machine-learned potential, ±0.6 kcal/mol)

Start: FCF.O=C1CC(=S)S1

| product | barrier (kcal/mol) | reaction energy (kcal/mol) | kind |
|---|---|---|---|
| O=C(CC(=S)S)C(F)F | 65 | -7 |  |